Addition, calculated reaction energy and barrier (gas phase, electronic energies; relative to separate molecules; closed-shell steps only; machine-learned potential)

reaction energy, barrier in kJ/mol
- O.O=C1C=C([SiH3])C(=O)N1 → O=C1C=C([SiH3])C(O)(O)N1: +14 ± 3, 181 ± 3
- Cl.N=C=NCC(F)F → N/C(Cl)=N/CC(F)F: -81 ± 2, 59 ± 2
- C=CC=C.N=C=NCOC(F)(F)F → C/C=C/CN=C=NCOC(F)(F)F: -66 ± 4, 244 ± 4
- C=C(C)ONS.SC1=C2CC2=CO1 → CC(C)(ONS)C12CC1=COC2=S: -169 ± 4, 70 ± 4
- N=C=NCC1CCC1.c1ccoc1 → N#CN(CC1CCC1)C1C=COC1: -20 ± 4, 155 ± 4
- N=C=NCO.c1ccoc1 → N=C(/N=C/O)C1CC=CO1: -80 ± 3, 170 ± 3
- C=CC=C.O=C1C=C(C2CO2)C(=O)N1 → C=C=CC[C@]1(O)NC(=O)C=C1[C@@H]1CO1: +44 ± 4, 216 ± 4
- N=C=NCCO.O=CO → N=C(NCCO)OC=O: -67 ± 3, 43 ± 3
- N=C=NCC1CCC1.O → N=C(O)NCC1CCC1: -97 ± 3, 167 ± 3
- COCN=C=N.P → COC/N=C(/N)P: -84 ± 2, 208 ± 2
- CC1=CC(=O)NC1=O.Oc1ccccc1 → CC1=C[C@](O)([C@@H]2C=CC=CC2=O)NC1=O: +61 ± 4, 122 ± 4
- N=C=NCCl.O=COO → N=C(NCCl)OOC=O: -87 ± 3, 136 ± 3
- C=CCN=C=N.C=CO → C=C/C=N/C(=N)CCO: -119 ± 3, 128 ± 3
- N=C=NCO.[SiH4] → N=CN([SiH3])CO: -181 ± 2, 170 ± 2
- C#N.N=C=NCB(O)O → N=CN=C=NCB(O)O: -22 ± 3, 254 ± 3